Computed reactions and their energies (gas phase, electronic energies; products apart; closed-shell steps only)

reaction, reaction energy (kJ/mol)
N[C@@H]1C[C@H](S)[O+]1[BH2-]CO>>C=CS.[NH2+]=CO[BH2-]CO  -12 ± 3
CC(=O)CNC(=O)NC(C)(C)C>>CC(=O)CN/C(O)=N\C(C)(C)C  +90 ± 4
CC(=O)CNC(=O)NC(C)(C)C>>CC(=O)C[NH2+]/C([O-])=N/C(C)(C)C  +130 ± 4
CC(=O)CNC(=O)NC(C)(C)C>>C.CC(C)(C)NC(=O)NC=C=O  +141 ± 4
CN1NC([SiH3])(ON)CS1>>C/N=[NH+]\C([SiH3])(C[S-])ON  +157 ± 3
CN1NC([SiH3])(ON)CS1>>C=NSCC(N)([SiH3])ON  -61 ± 3
CN1NC([SiH3])(ON)CS1>>C=NNC([SiH3])(CS)ON  -13 ± 3
C=C(CS)C(C)OC>>C/C=C(/C)CS.C=O  +39 ± 2
C=C(CS)C(C)OC>>CO[C@@H](C)[C@@]1(C)CS1  -27 ± 2
C=C(CS)C(C)OC>>C=CC(=C)CS.CO  +68 ± 2
C=C(CS)C(C)OC>>C=C(C=S)C(C)OC.[H][H]  +125 ± 2
CC(C)C(C)(F)C(=O)O>>C=C(C(=O)O)C(C)C.F  +56 ± 3
CC(C)C(C)(F)C(=O)O>>CC(C)=C(C)C(=O)O.F  +50 ± 3
CC(C)C(C)(F)C(=O)O>>C=CC.CC(F)=C(O)O  +223 ± 3
CC(C)C(C)(F)C(=O)O>>CC(C)C(C)F.O=C=O  -29 ± 3
CC(C)C(C)(F)C(=O)O>>CC(C)C1(F)CC1(O)O  +168 ± 3
CC(C)C(C)(F)C(=O)O>>CC(C)C(C)(O)F.[C-]#[O+]  +54 ± 3
CC(C)C(C)(F)C(=O)O>>CC(F)C(C)(C)C(=O)O  -7 ± 3
CC1N=CCN1>>C/C=N/CC=N  +46 ± 2
CC1N=CCN1>>[C-]#[N+]C(C)NC  +71 ± 2
CC1N=CCN1>>C=C/N=C\CN  +83 ± 2
CC1N=CCN1>>C.c1c[nH]cn1  -28 ± 2
CC1N=CCN1>>C=NC(C)N=C  +85 ± 2
C[C@@H]1N=C(O)OCC2=N[C@@H]21>>C[C@@H]1NC(=O)OCC2=N[C@@H]21  -65 ± 3
C[C@@H]1N=C(O)OCC2=N[C@@H]21>>C[C@H](N=C=O)[C@H]1N=C1CO  -58 ± 3
C[C@@H]1N=C(O)OCC2=N[C@@H]21>>C/C=N/C1(O)OCC2=CN21  +185 ± 3
C[C@@H]1N=C(O)OCC2=N[C@@H]21>>C=C(C)/N=C(/O)OCC#N  -113 ± 3
CCC#C/N=C\Br>>Br.[C-]#[N+]C#CCC  +96 ± 2
CCC#C/N=C\Br>>C/C=C\[C]/N=C\Br  +61 ± 2
CCC#C/N=C\Br>>Br[CH-][N+]#CC1CC1  +94 ± 2
CCC#C/N=C\Br>>CC=C=C=NCBr  +24 ± 2
CCC#C/N=C\Br>>BrCN=C=C1CC1  +49 ± 2
CCC#C/N=C\Br>>C#C/N=C\Br.C=C  +129 ± 2
NC(=O)NCc1ccccc1>>N=C(O)NCc1ccccc1  +66 ± 3
NC(=O)NCc1ccccc1>>N=C([O-])[NH2+]Cc1ccccc1  +127 ± 3
NC(=O)NCc1ccccc1>>N.O=C=NCc1ccccc1  +94 ± 3
NC(=O)NCc1ccccc1>>C=C1C=CC=CC1OC(=N)N  +210 ± 3
NC(=O)NCc1ccccc1>>O=C1NC[C@@H]2C=CC=C[C@H]2N1  +96 ± 3
NC(=O)NCc1ccccc1>>C=NC(N)=O.c1ccccc1  +119 ± 3
NC(=O)NCc1ccccc1>>NC1=NC[C@@H]2C=CC=C[C@H]2O1  +169 ± 3
CC1(O)COC(=C=O)O1>>CC(=O)COC(=O)C=O  -154 ± 2
CC1(O)COC(=C=O)O1>>CC(=O)COC(O)=C=O  +8 ± 2
CC1(O)COC(=C=O)O1>>C=C(O)COC(O)=C=O  +49 ± 2
CC1(O)COC(=C=O)O1>>CC1=COC(=C=O)O1.O  +92 ± 2
O=C(N[SiH3])N[SiH3]>>N=C(N[SiH3])O[SiH3]  +32 ± 2
O=C(N[SiH3])N[SiH3]>>O/C(=N/[SiH3])N[SiH3]  +63 ± 2
O=C(N[SiH3])N[SiH3]>>N[SiH3].O=C=N[SiH3]  +67 ± 2
O=C(N[SiH3])N[SiH3]>>N[SiH2]O[C]N[SiH3]  +75 ± 2
CNC1COCSC1>>CNCC1COCS1  +13 ± 2
CNC1COCSC1>>C=C(CSCO)NC  +19 ± 2
CNC1COCSC1>>C=C(COCS)NC  +52 ± 2
CNC1COCSC1>>C/N=C\CSCOC  +75 ± 2